Calculated relative energies of isomers, eV (gas phase, no zero-point energy; best shapes found; from a machine-learned potential, ±0.03 eV)

CC(C)[C@@]1(F)COP2C[C@@H]21 < C=C1POCC1(F)C(C)C < CC(=P)C(F)(C=O)C(C)C
0.00, 0.32, 1.03

CC(=O)N(C)ON < CC(=O)N(C)[NH2+][O-] < C/N=C(/C)OON
0.00, 0.03, 1.61

C=C1C(Cl)=N[C@@H](C)[C@H]1C < CC=C=C(Cl)/N=C/CC < C#C/C(Cl)=N\C(C)CC ≈ C=C=C(Cl)/N=C(\C)CC < C/C=N\C(Cl)=C=CCC
0.00, 1.52, 1.61, 1.61, 1.70

[C-]#[N+]C/C=C(\B[SiH3])CC < CC/C(B[SiH3])=C1\C=NC1 < C/C=C(\B[SiH3])C1=CNC1 < C=NC=C=C(B[SiH3])CC < CCC(B[SiH3])C1=CN=C1
0.00, 0.14, 0.40, 0.45, 1.91

C=C(CC)C(=O)Br < C=CCCC(=O)Br < CC1(Br)CCC1=O < OC1=C(CBr)CC1 < C=C1CCC1(O)Br
0.00, 0.11, 0.33, 0.95, 0.98

C[C@@]1(O)NCS[C@@H]1CO < CC(=O)C(CO)SCN < C/C(O)=C(\CO)SCN < C/C(O)=C(/CO)SCN
0.00, 0.30, 0.55, 0.64